Ring opening, calculated (gas phase, no zero-point energy; ±0.6 kcal/mol)

reaction energy in kcal/mol
OC1=CCC12CCO2 | C=C/C(O)=C1\CCO1 | -9
C[C@@H]1C2=C([C@@H]2F)[C@@]1(C)S | C/C=C1\C(=C(/C)S)C1F | -46
N#CC1=C(CN)CC1 | C=C(C#N)C(=C)CN | -6
O=C1C2=CC1OCO2 | O=C=C1C=COCO1 | -59
S=C1OCC2C=C2O1 | S=C1O[C]C=CCO1 | 6
[SiH3]CC1=N[C@@]2(S)C[C@@H]12 | [SiH3]CC1=CCC(S)=N1 | -46